[R]C=N with methylenetrimethylphosphorane (addition): calculated barriers against R (electronic energies, gas phase; relative to separate molecules; lowest routes found; machine-learned potential, ±0.6 kcal/mol)

R = methoxymethyl: C=P(C)(C)C.COCC=N → COC/C=N/P(C)(C)(C)C

| R | barrier (kcal/mol) | reaction energy (kcal/mol) |
|---|---|---|
| methyl | 17 | -8 |
| H | 17 | -8 |
| methylsulfinyl | 7 | -10 |
| hydroxymethyl | 18 | -6 |
| methoxymethyl | 15 | -8 |